Calculated reactions, lowest barriers found (electronic energies, gas phase; reactants and products apart; closed-shell steps only)

Reactions of C[C@H]1C2=C(C2)C[C@H]1N=S

| product | barrier (kcal/mol) | reaction energy (kcal/mol) | kind |
|---|---|---|---|
| C/C=C1\CC12CC=NS2 | 23.0 ± 2.1 | -59.5 ± 2.1 | [3,3] sigmatropic shift |
| C=C1C[C@]12SN=C[C@H]2C | 33.6 ± 2.1 | -57.4 ± 2.1 | [3,3] sigmatropic shift |
| CC1C2=C(C2)C/C1=N\S | 53.0 ± 2.1 | -22.1 ± 2.1 | [1,3] hydrogen shift |

Reactions of NN1CCCC1S

| product | barrier (kcal/mol) | reaction energy (kcal/mol) | kind |
|---|---|---|---|
| N[NH+]1CCCC1[S-] | 29.1 ± 0.5 | 16.4 ± 0.5 | [1,3] hydrogen shift |
| NN1C=CCC1.S | 43.4 ± 0.5 | 20.7 ± 0.5 | loss of hydrogen sulfide |

Reactions of C/C=C(/O)C1(N)OCNO1

| product | barrier (kcal/mol) | reaction energy (kcal/mol) | kind |
|---|---|---|---|
| C/C=C(/O)C(=N)ONCO | 42.9 ± 0.7 | 2.1 ± 0.7 |  |
| CC/C(O)=C(/N)ONC=O | 54.8 ± 0.7 | -5.4 ± 0.7 |  |
| CCC(=O)C1(N)OCNO1 | 61.5 ± 0.7 | -12.8 ± 0.7 | [1,3] hydrogen shift |

Reactions of CCN(C#CF)CF

| product | barrier (kcal/mol) | reaction energy (kcal/mol) | kind |
|---|---|---|---|
| C/C=[N+](\[C-]=C\F)CF | 48.5 ± 0.6 | 5.1 ± 0.6 | [1,4] hydrogen shift |
| CCC(F)=C=NCF | 72.0 ± 0.6 | -28.9 ± 0.6 | [1,3] shift of a group |
| C=[N+](/[C-]=C(\C)F)CF | 72.6 ± 0.6 | 7.3 ± 0.6 | [1,4] shift of a group |
| C=C.FC#CNCF | 80.1 ± 0.6 | 22.2 ± 0.6 | loss of ethylene |

Reactions of NC1=CONC1.NCOCN1C=CO1

| product | barrier (kcal/mol) | reaction energy (kcal/mol) | kind |
|---|---|---|---|
| N=C1CNO[C@H]1[C@H]1CN(COCN)O1 | 26.9 ± 1.0 | -34.0 ± 1.0 | addition |
| N=C1CNO[C@H]1[C@H]1CON1COCN | 36.4 ± 1.0 | -33.0 ± 1.0 | addition |
| N[C@H]1CNO[C@@H]1NCOCN1C=CO1 | 60.3 ± 1.0 | -22.4 ± 1.0 | addition |

Reactions of CC(=C=O)CC[SiH2]O

| product | barrier (kcal/mol) | reaction energy (kcal/mol) | kind |
|---|---|---|---|
| C[C@]1(C=O)CC[Si@@H]1O | 28.5 ± 0.6 | -10.0 ± 0.6 |  |
| CC1CC[SiH2]OC1=O | 41.5 ± 0.6 | -28.7 ± 0.6 |  |
| CC1=C(O[SiH2]O)CC1 | 48.0 ± 0.6 | -17.9 ± 0.6 |  |
| C=C[SiH2]O.CC#CO | 65.7 ± 0.6 | 53.3 ± 0.6 |  |
| CCC(C)=C=O.O=[SiH2] | 69.2 ± 0.6 | 43.9 ± 0.6 |  |

Reactions of C/C(F)=C(\N)C(C)C

| product | barrier (kcal/mol) | reaction energy (kcal/mol) | kind |
|---|---|---|---|
| CC(C)C(=N)C(C)F | 63.5 ± 0.6 | -5.4 ± 0.6 | [1,3] hydrogen shift |
| C=C=C(N)C(C)C.F | 70.9 ± 0.6 | 26.5 ± 0.6 | loss of hydrogen fluoride |
| CC(C)[C@H]1N[C@@]1(C)F | 77.1 ± 0.6 | 7.8 ± 0.6 |  |
| C/C(F)=C(\[NH3+])[C-](C)C | 79.6 ± 0.6 | 71.4 ± 0.6 | [1,3] hydrogen shift |
| CC(F)=C=N.CCC | 113.9 ± 0.6 | 37.2 ± 0.6 |  |
| CCC/C(N)=C(/C)F | 136.8 ± 0.6 | 0.1 ± 0.6 |  |

Reactions of C[C@H]1C[SiH2][C@](C)(N)C1

| product | barrier (kcal/mol) | reaction energy (kcal/mol) | kind |
|---|---|---|---|
| C[C@@H]1C[C@@H](C)[Si@@H](N)C1 | 65.6 ± 0.6 | -28.4 ± 0.6 |  |
| CC(=N)[SiH2]CC(C)C | 99.1 ± 0.6 | 9.9 ± 0.6 |  |